Isomers by computed energy, kJ/mol (electronic energies, gas phase; best shapes found; from a machine-learned potential, ±2 kJ/mol)

| isomer | energy |
|---|---|
| CC1C=CN=C1 | 0 |
| C#C/N=C/CC | 148 |
| C#CN/C=C/C | 163 |
| C=CC1NC1=C | 171 |

---

| isomer | energy |
|---|---|
| N=C1C2CCCN12 | 0 |
| C1CN=C2NC2C1 | 69 |
| C1=C2NN2CCC1 | 136 |
| C1=C2[NH2+]N2CC[CH-]1 | 298 |

---

| isomer | energy |
|---|---|
| C=C(N)C(N)O[SiH3] | 0 |
| N=C(C[SiH3])C(N)O | 75 |
| N/C(=C/[SiH3])C(N)O | 79 |

---

| isomer | energy |
|---|---|
| C=C1[C@](C)(P)C[C@]1(C)[C@H](O)[SiH3] | 0 |
| C[C@]12O[C@H]([SiH3])[C@@]1(C)C[C@@]2(C)P | 12 |
| C[C@]12C[C@@](C)(P)[C@@H]1CO[C@@H]2[SiH3] | 92 |

---

| isomer | energy |
|---|---|
| N[C@H]1CC[C@@H](O)SC1 | 0 |
| NC[C@H]1CC[C@@H](O)S1 | 12 |
| CCC(N)CSC=O | 26 |
| NC(CS)CCC=O | 50 |
| C=C(N)CCC(O)S | 62 |
| NC(CS)C/C=C\O | 84 |

---

| isomer | energy |
|---|---|
| CC(=S)C(=S)N(C)CCl | 0 |
| C=C(S)C(=S)N(C)CCl | 21 |
| C=C([S-])/C(S)=[N+](\C)CCl | 114 |